Isomers, calculated energies in kcal/mol (electronic energies, gas phase; best shapes found; machine-learned potential, ±0.7 kcal/mol)

CC(=N)C[C@](C)(N)[C@H](C)Cl < CC(Cl)C(=N)CC(C)(C)N < C=C(N)C[C@@](C)(N)[C@H](C)Cl < C[C@H](Cl)[C@@]1(N)C[C@](C)(N)C1
0.0, 2.9, 3.9, 8.9